Calculated start, saddle point and product (electronic energies, gas phase; ±0.03 eV)

C1=CC(C2C=C2)=CON1 → N=C/C=C(\C=O)C1C=C1 (ring opening)

Start (Å)
C 0.165 0.951 -2.126
C 0.328 1.219 -0.827
C -0.087 0.200 0.136
C 0.404 0.250 1.540
C -0.172 -0.638 2.607
C 1.012 -0.962 2.198
C -0.942 -0.728 -0.312
O -1.388 -0.739 -1.615
N -0.303 -0.337 -2.494
H 0.456 1.604 -2.935
H 0.737 2.162 -0.495
H 0.778 1.230 1.827
H -1.041 -0.852 3.202
H 1.854 -1.629 2.200
H -1.430 -1.477 0.296
H -0.781 -0.307 -3.385

Saddle point (Å), 0.39 eV above the start
C 0.125 0.999 -2.162
C 0.459 1.127 -0.846
C 0.101 0.083 0.061
C 0.481 0.170 1.499
C -0.158 -0.700 2.546
C 1.054 -1.023 2.220
C -0.971 -0.694 -0.331
O -1.380 -0.932 -1.541
N -0.153 -0.277 -2.572
H -0.038 1.845 -2.818
H 0.756 2.087 -0.442
H 0.831 1.158 1.792
H -1.049 -0.905 3.111
H 1.903 -1.674 2.308
H -1.677 -1.034 0.422
H -0.698 -0.279 -3.430

Product (Å), -1.66 eV from the start
C 0.163 0.649 -2.328
C 0.587 0.589 -0.934
C -0.067 0.009 0.093
C 0.488 0.086 1.471
C -0.337 -0.254 2.688
C 0.539 -1.143 2.351
C -1.377 -0.670 -0.077
O -1.763 -1.217 -1.087
N 0.946 1.210 -3.174
H -0.798 0.219 -2.592
H 1.521 1.104 -0.733
H 1.280 0.823 1.572
H -1.117 0.081 3.346
H 1.023 -2.088 2.508
H -2.025 -0.645 0.815
H 0.525 1.195 -4.100

Bond lengths, start to saddle to product (Å; atoms in order): O8-N9 1.45, 1.73, 4.19


C[S-].NC/C=C/CCl → C=CC(CN)SC.[Cl-]

Start (Å)
C -0.410 -0.660 -0.003
C -1.305 -1.650 0.058
C -2.629 -1.475 0.704
Cl -2.895 -2.680 2.035
C 0.892 -0.742 -0.739
N 0.998 0.225 -1.832
H -0.614 0.316 0.438
H -1.104 -2.613 -0.402
H -3.458 -1.647 0.022
H -2.719 -0.493 1.156
H 1.705 -0.534 -0.041
H 1.043 -1.754 -1.126
H 0.859 1.161 -1.426
H 0.205 0.092 -2.449
C 2.024 2.589 0.828
S 0.341 2.893 0.183
H 2.518 1.766 0.303
H 2.004 2.337 1.891
H 2.657 3.472 0.710

Saddle point (Å), 0.54 eV above the start
C -0.209 -0.470 0.382
C -1.440 -0.782 -0.162
C -2.635 -0.616 0.577
Cl -3.288 -2.355 1.554
C 1.086 -0.947 -0.228
N 1.221 -0.754 -1.669
H -0.178 -0.302 1.452
H -1.511 -1.113 -1.190
H -3.555 -0.479 0.030
H -2.562 -0.000 1.463
H 1.919 -0.443 0.262
H 1.186 -2.017 -0.015
H 0.969 0.220 -1.834
H 0.509 -1.302 -2.137
C 1.842 2.427 0.400
S 0.152 1.904 -0.038
H 2.589 1.818 -0.116
H 2.019 2.352 1.474
H 1.998 3.466 0.105

Product (Å), -1.24 eV from the start
C -0.173 -0.012 -0.044
C -1.503 -0.191 -0.704
C -2.559 -0.671 -0.043
Cl -0.580 -0.559 3.349
C 0.907 -0.933 -0.618
N 1.231 -0.757 -2.033
H -0.287 -0.219 1.027
H -1.597 0.080 -1.752
H -3.511 -0.806 -0.539
H -2.476 -0.917 1.010
H 1.822 -0.797 -0.040
H 0.586 -1.965 -0.462
H 1.430 0.226 -2.184
H 0.410 -0.962 -2.591
C 1.369 1.817 1.307
S 0.323 1.741 -0.166
H 2.312 1.296 1.147
H 0.836 1.366 2.146
H 1.569 2.868 1.502

Bond lengths, start to saddle to product (Å; atoms in order): C3-Cl4 1.82, 2.10, 3.93; C1-S16 3.64, 2.44, 1.83


CN1CC([C@H](O)S)=C[C@H]1F → Cn1ccc(C(O)S)c1.F (loss of hydrogen fluoride)

Start (Å)
C -0.170 -1.907 2.026
N -0.412 -1.127 0.833
C 0.060 0.252 0.836
C 0.134 0.561 -0.628
C 0.291 1.939 -1.158
O 1.309 2.575 -0.429
S -1.251 2.927 -0.934
C 0.017 -0.561 -1.340
C -0.085 -1.725 -0.407
F 1.187 -2.371 -0.385
H 0.896 -2.043 2.232
H -0.634 -1.411 2.877
H -0.626 -2.889 1.912
H -0.638 0.901 1.368
H 1.050 0.364 1.294
H 0.509 1.911 -2.226
H 1.383 3.480 -0.745
H -1.904 2.394 -1.972
H 0.070 -0.661 -2.413
H -0.772 -2.525 -0.676

Saddle point (Å), 1.49 eV above the start
C -0.246 -1.974 1.983
N -0.447 -1.139 0.809
C 0.069 0.220 0.786
C 0.021 0.570 -0.647
C 0.236 1.946 -1.157
O 1.123 2.596 -0.292
S -1.354 2.884 -1.137
C -0.197 -0.558 -1.356
C -0.378 -1.608 -0.401
F 2.008 -1.582 0.346
H 0.830 -2.151 2.033
H -0.627 -1.455 2.858
H -0.785 -2.906 1.848
H -0.390 0.892 1.503
H 1.153 -0.002 0.960
H 0.598 1.921 -2.185
H 1.301 3.474 -0.639
H -1.867 2.311 -2.232
H -0.182 -0.688 -2.424
H -0.458 -2.666 -0.591

Product (Å), -0.61 eV from the start
C -0.459 -1.968 2.012
N -0.441 -1.176 0.801
C -0.180 0.163 0.750
C -0.048 0.524 -0.576
C 0.195 1.893 -1.092
O 1.050 2.558 -0.193
S -1.339 2.915 -1.227
C -0.237 -0.652 -1.350
C -0.471 -1.680 -0.468
F 2.719 -0.684 0.534
H 0.553 -2.250 2.299
H -0.914 -1.391 2.814
H -1.050 -2.863 1.844
H -0.117 0.757 1.644
H 1.978 -0.193 0.267
H 0.626 1.841 -2.092
H 1.199 3.448 -0.525
H -1.819 2.303 -2.316
H -0.201 -0.733 -2.423
H -0.633 -2.730 -0.637

Bond lengths, start to saddle to product (Å; atoms in order): C3-H15 1.10, 1.12, 2.24; C9-F10 1.43, 2.50, 3.49; F10-H15 3.21, 1.90, 0.93